Computed reactions, easiest found (gas phase, no zero-point energy; reactants and products apart)

reaction, barrier, reaction energy (kcal/mol)
C=C(C)C(/C=N/C)OC>>C/N=C/C=C(C)C.C=O  49 ± 1  5 ± 1
C=C(C)C(/C=N/C)OC>>C=C(C)/C=C/NC.C=O  53 ± 1  8 ± 1
C=C(C)C(/C=N/C)OC>>C=C=C.CN/C=C/OC  65 ± 1  43 ± 1
C=C(C)C(/C=N/C)OC>>COC1=C(C)CN(C)C1  71 ± 1  -7 ± 1
C=C(C)C(/C=N/C)OC>>CCC(C)(C=O)/C=N/C  83 ± 1  -20 ± 1
CC1(C)C[C@@](Br)(N=O)O[C@@H]1N>>CC(C)(C=N)CC(O)(Br)N=O  40 ± 1  13 ± 1
CC1(C)C[C@@](Br)(N=O)O[C@@H]1N>>CC1(C)CC(Br)([N-]O)OC1=[NH2+]  58 ± 2  44 ± 2
CC1(C)C[C@@](Br)(N=O)O[C@@H]1N>>CC(C)CC(Br)(N=O)OC=N  103 ± 1  17 ± 1
CCOC(C)(N)CF>>CC(=N)CF.CCO  53 ± 1  15 ± 1
CCOC(C)(N)CF>>C/C(N)=C\F.CCO  63 ± 1  20 ± 1
CCOC(C)(N)CF>>CC(=O)CF.CCN  73 ± 1  9 ± 1
CCOC(C)(N)CF>>CCOC(C)([NH3+])[CH-]F  76 ± 1  72 ± 1
CCOC(C)(N)CF>>CCO/C(C)=C\F.N  83 ± 1  20 ± 1
CCOC(C)(N)CF>>CCOC(C)=N.CF  85 ± 1  10 ± 1
CCOC(C)(N)CF>>C.CCOC(=N)CF  87 ± 1  7 ± 1
CCS/C=C/Cl.NC=C1CC1>>CCS[C@@H]1[C@@H](Cl)[C@@H](N)C12CC2  32 ± 2  -34 ± 1
CCS/C=C/Cl.NC=C1CC1>>CCSCC(Cl)C1(C=N)CC1  35 ± 1  -39 ± 1
CCS/C=C/Cl.NC=C1CC1>>CCSC[C@@H](Cl)[C@H](N)C1=CC1  42 ± 1  -9 ± 1
CCS/C=C/Cl.NC=C1CC1>>CCC1(C=N)CC1.S/C=C/Cl  77 ± 1  -16 ± 1